Isomers, calculated energies in kcal/mol (gas phase, no zero-point energy; best shapes found; from a machine-learned potential, ±0.5 kcal/mol)

O=[N+]([O-])SCCO < O=NOCC[SH]=O < O=[N+]([O-])OCCS < ON1OCCSO1 < [O-][N+]1(O)OCCS1 < O=[N+]([O-])[SH]1CCO1
0.0, 14.7, 18.3, 36.3, 42.9, 55.2